Calculated reaction path (electronic energies, gas phase; machine-learned potential, ±0.012 eV)

C/C=C(/C)CCO → C=C(C)CC.C=O (loss of formaldehyde)

Reactant (Å):
C -1.7 0.8 -1.3
C -1.4 -0.2 -0.2
C -0.3 -0.2 0.6
C -0.2 -1.3 1.6
C 0.8 0.8 0.5
C 2.0 0.2 -0.3
O 1.6 -0.0 -1.6
H -0.9 1.5 -1.5
H -2.6 1.3 -1.0
H -1.9 0.3 -2.3
H -2.1 -1.0 -0.1
H -0.1 -0.9 2.6
H -1.0 -2.0 1.6
H 0.8 -1.9 1.5
H 0.4 1.7 0.1
H 1.1 1.0 1.5
H 2.4 -0.7 0.2
H 2.8 1.0 -0.3
H 0.8 -0.6 -1.6

Transition state (Å), 1.98 eV above it:
C -1.5 0.8 -1.4
C -1.0 -0.3 -0.6
C -0.3 -0.1 0.7
C -0.2 -1.3 1.6
C 0.6 0.9 0.8
C 1.9 0.2 -0.4
O 1.5 -0.4 -1.4
H -0.7 1.6 -1.6
H -2.4 1.3 -0.9
H -1.8 0.5 -2.4
H -1.6 -1.2 -0.6
H 0.0 -1.0 2.6
H -1.1 -1.9 1.6
H 0.6 -2.0 1.2
H 0.4 1.8 0.2
H 1.1 1.0 1.7
H 2.4 -0.5 0.4
H 2.4 1.1 -0.5
H 0.1 -0.6 -1.1

Product (Å), at 0.72 eV:
C -1.3 0.9 -1.4
C -1.1 -0.3 -0.7
C -0.4 -0.2 0.7
C -0.1 -1.4 1.4
C -0.1 1.0 1.2
C 2.4 0.0 -0.6
O 2.2 -0.9 -1.3
H -0.4 1.5 -1.6
H -2.0 1.6 -0.9
H -1.8 0.7 -2.4
H -2.0 -0.9 -0.5
H 0.4 -1.3 2.4
H -1.0 -2.0 1.6
H 0.6 -2.1 0.8
H -0.3 2.0 0.7
H 0.4 1.1 2.2
H 2.8 -0.2 0.4
H 2.4 1.1 -0.9
H -0.4 -1.0 -1.2

Bond lengths, start to saddle to product (Å; atoms in order): C5-C6 1.53, 1.91, 3.25; O7-H19 0.96, 1.40, 2.60; C2-H19 2.65, 1.25, 1.09